[1,3] shift of a group, calculated barrier and reaction energy (electronic energies, gas phase; closed-shell steps only; from a machine-learned potential)

barrier, reaction energy in kJ/mol
CC1=N[C@@]2(Cl)O[C@@H]1S2>>C[C@@]12N=C(Cl)O[C@@H]1S2  50 ± 2  -137 ± 2
C=C=NC1(Cl)CNO1>>C=C1N=C(Cl)CNO1  180 ± 3  -135 ± 2
C[SiH](C)C#COCO>>C[SiH](C)C(=C=O)CO  183 ± 2  -132 ± 2
CC(=O)SS>>CC(=S)OS  197 ± 1  116 ± 1
C=C(SN)N1CC1(C)Cl>>CC1(Cl)CCC(SN)=N1  198 ± 9  -180 ± 3
COC#CC1(C)CC1>>CC(=C=O)C1(C)CC1  214 ± 9  -170 ± 1
CC1CC(C=C=CBr)=CO1>>C[C@@H]1C[C@]1(C=O)C=C=CBr  216 ± 3  46 ± 3
CSC(=O)SCO>>CSC(=S)OCO  217 ± 2  56 ± 2
CCN/C(=C/Br)OCC>>CCNC(=O)C(Br)CC  262 ± 3  -163 ± 3
C#C[SiH](OC)OC>>COC=C=[SiH]OC  330 ± 2  242 ± 2